Isomers, calculated energies in kcal/mol (gas phase, no zero-point energy; best shapes found; from a machine-learned potential)

isomer,energy
C/C(O)=[S+]/CCl,0.0
CC(=[SH+])OCCl,10.1 ± 0.4
CC(=O)[SH+]CCl,14.7 ± 0.4
C=C(O)[SH+]CCl,27.1 ± 0.4

isomer,energy
C=C(O)C/N=C\F,0.0
C=N/C=C(\O)CF,4.1 ± 0.5
C=NCC(=O)CF,4.8 ± 0.5
C/N=C\C(=O)CF,7.4 ± 0.5
C=N/C=C(/O)CF,8.0 ± 0.5
[C-]#[N+]CC(O)CF,8.2 ± 0.5
OC1(CF)C=NC1,16.9 ± 0.5
FC[C@@]12CN[C@@H]1O2,32.6 ± 0.5

isomer,energy
C=C(O)[C@@]1(NC(=O)O)C[C@@H]1P,0.0
C=C(OC(=O)O)C(C)(N)C=P,6.9 ± 0.8
C=C(OC(=O)O)[C@@]1(N)C[C@@H]1P,12.5 ± 0.8
C=C(OC(=O)O)[C@@]1([NH3+])[CH-][C@@H]1P,72.8 ± 0.8

isomer,energy
O=C(O)C[C@@H]1C(=O)NC(=O)[C@H]1OC(F)(F)F,0.0
O=C(O)C[C@@H]1C(O)=NC(=O)[C@H]1OC(F)(F)F,17.3 ± 1.1
O=C=NC(=O)C(CCC(=O)O)OC(F)(F)F,17.7 ± 1.1
O=C1NC(=O)[C@@H](OC(F)(F)F)[C@@H]1C=C(O)O,23.7 ± 1.1
O=C1N=C2OC(O)(O)C[C@H]2[C@@H]1OC(F)(F)F,33.7 ± 1.1
NC(=O)C(CC(=O)O)C(=C=O)OC(F)(F)F,40.7 ± 1.1

isomer,energy
CCC(C)(C=C(C)C)C(C)=O,0.0
CC/C(C=C(C)C)=C(/C)OC,19.9 ± 0.4
C=C(C)/C=C(/CC)C(C)OC,24.8 ± 0.5

isomer,energy
N=C=CC=C=O,0.0
N=C=C=CC=O,11.6 ± 0.4
N#CC1=C(O)C1,13.3 ± 0.4
N=C=C1CC1=O,22.3 ± 0.4
O=C1CC12C=N2,45.5 ± 0.4

isomer,energy
C=C/C(CC)=N/OPS,0.0
C=CC(CC)N1OP1S,6.8 ± 0.6
C=C/C(CC)=[NH+]/OP[S-],14.2 ± 0.6
CCC1=CCN1OPS,21.8 ± 0.6
C=C=C(CC)NOPS,28.4 ± 0.6

isomer,energy
CCC1C(=O)NC1=S,0.0
CCC(=C=O)C(N)=S,5.7 ± 0.6
CCC(=C=O)C(=N)S,18.6 ± 0.6
CCC1=C(S)NC1=O,25.0 ± 0.6

isomer,energy
CC(=O)CC(C)S,0.0
CC(C)(O)CC=S,12.8 ± 0.5
C[C@]1(O)C[C@@H](S)C1,17.3 ± 0.5

isomer,energy
CC1(C)OC[C@H]2C(=O)NC(=O)[C@H]21,0.0
C=C(C)[C@@H]1C(=O)NC(=O)[C@@H]1CO,15.1 ± 0.8
C=C1C[C@]2(O)NC(=O)[C@H](CO)[C@H]12,41.1 ± 0.8